Calculated reaction energies (gas phase, electronic energies; reactants and products apart; closed-shell steps only; ±0.02 eV)

CS[C@H]1CN[C@H]1F

| product | reaction energy (eV) | kind |
|---|---|---|
| CSC1C=NC1.F | 0.67 | loss of hydrogen fluoride |
| CSC1=CNC1.F | 0.89 | loss of hydrogen fluoride |


O=C(CO)C(O)SS

| product | reaction energy (eV) | kind |
|---|---|---|
| OC[C@]1(O)SS[C@@H]1O | 0.29 |  |
| O=C[C@H](O)[C@@H](O)SS | 0.17 |  |
| O=CC(=O)CO.SS | 0.94 |  |
| O=C(CO)C(O)=S.S | 0.57 | loss of hydrogen sulfide |
| O=C(CO)SC(O)S | 0.08 |  |
| OC/C(O)=C(\O)SS | 0.48 | [1,3] hydrogen shift |
| O=CCO.O=CSS | 0.70 |  |
| C=O.O=CC(O)SS | 1.08 | loss of formaldehyde |


OCC1=C=CNCS1

| product | reaction energy (eV) | kind |
|---|---|---|
| O=CC1C=CNCS1 | -1.75 |  |
| C#CC(=S)CO.C=N | 0.82 | retro-[4+2] cycloaddition |


CC1=NNC1.COC/N=C/Cl

| product | reaction energy (eV) | kind |
|---|---|---|
| CO/C=N\[C@H](Cl)[C@]1(C)CNN1 | -1.00 | addition |


C=C(S)C#CC#CC

| product | reaction energy (eV) | kind |
|---|---|---|
| CC#CC#CC(C)=S | -0.19 | [1,3] hydrogen shift |
| C=C1S/C1=C/C#CC | 0.09 |  |
| CC1=C=C=C=C(S)C1 | 2.45 | ring closure (ring of 6) |
| C=C=C=C=CC(=C)S | 0.34 | [1,5] hydrogen shift |
| CC=C=C=C1C=C1S | 1.46 |  |


C=C1OCN=NS1

| product | reaction energy (eV) | kind |
|---|---|---|
| C=C=S.C=O.N#N | -1.17 |  |
| C=NN1CC(=O)S1 | -0.29 | [3,3] sigmatropic shift |


C/C=C(\N)C#COC(N)CO

| product | reaction energy (eV) | kind |
|---|---|---|
| C/C=C(\N)C=C=O.N=CCO | -0.55 |  |


CCC(=S)ON(C)C

| product | reaction energy (eV) | kind |
|---|---|---|
| C=NC.CCC(=O)S | -0.98 |  |
| CCC(=O)SN(C)C | -1.49 | [1,3] shift of a group |


COP1CCCC(C)(F)S1

| product | reaction energy (eV) | kind |
|---|---|---|
| C=C1CCCP(OC)S1.F | 0.80 | loss of hydrogen fluoride |
| CC1(F)CCC=PS1.CO | 1.59 | loss of methanol |
| COP(S)CC/C=C(/C)F | 0.82 |  |
| C=C(F)CCCP(S)OC | 0.94 |  |
| C=O.CC1(F)CCCPS1 | 1.41 | loss of formaldehyde |


C#C/C(CC)=N\C

| product | reaction energy (eV) | kind |
|---|---|---|
| C=C=C(CC)N=C | 0.13 | [1,5] hydrogen shift |
| C=C.C=C=C=NC | 1.62 | loss of ethylene |
| C#C[C-](CC)[NH+]=C | 1.12 | [1,2] hydrogen shift |


C[C@H]1O[C@@H]2C(=O)O[Si@@]1(C)[C@@H]2C

| product | reaction energy (eV) | kind |
|---|---|---|
| C=C[Si@@]1(C)OC(=O)[C@@H](O)[C@H]1C | -0.31 |  |
| C=[Si]1OC(=O)[C@@H](OCC)[C@H]1C | 1.62 |  |


C=C1CC1(N)O

| product | reaction energy (eV) | kind |
|---|---|---|
| C=C(C)C(N)=O | -2.19 |  |